Calculated reactions, lowest barriers found (gas phase, electronic energies; products apart)

C=C(C)N=C=C(C)OCC
  CCO/C(C)=C1\CC(C)=N1   Ea = 34 ± 1 kcal/mol, reaction energy -11 ± 1 kcal/mol
  C#CC.CCOC(C)C#N   Ea = 48 ± 1 kcal/mol, reaction energy 7 ± 1 kcal/mol
  C=C.C=C(C)/N=C\C(C)=O   Ea = 50 ± 1 kcal/mol, reaction energy 0 ± 1 kcal/mol
  C=C(C)/N=C\C(=C)OCC   Ea = 65 ± 1 kcal/mol, reaction energy -10 ± 1 kcal/mol

OC1=C=CCSC1S
  O=C1C=CCSC1S   Ea = 31 ± 1 kcal/mol, reaction energy -44 ± 1 kcal/mol
  OC(=C=CCS)C=S   Ea = 34 ± 1 kcal/mol, reaction energy -7 ± 1 kcal/mol
  OC1(C=S)C=CCS1   Ea = 37 ± 1 kcal/mol, reaction energy -31 ± 1 kcal/mol
  C#C/C(O)=C\S.C=S   Ea = 40 ± 1 kcal/mol, reaction energy 27 ± 1 kcal/mol
  C=CC#CO.S=CS   Ea = 45 ± 1 kcal/mol, reaction energy 27 ± 1 kcal/mol
  OC=C=CCSC=S   Ea = 59 ± 2 kcal/mol, reaction energy -1 ± 1 kcal/mol

C=C=C1CC(C)(N)P1C=O
  C=C=C(CC(C)=N)/P=C/O   Ea = 33 ± 1 kcal/mol, reaction energy 3 ± 1 kcal/mol
  C=C=C(CC(=C)N)/P=C/O   Ea = 44 ± 1 kcal/mol, reaction energy 7 ± 1 kcal/mol
  CC#CCC(C)(N)P=C=O   Ea = 46 ± 1 kcal/mol, reaction energy -9 ± 1 kcal/mol
  CC1(N)CC#CCO/C=P\1   Ea = 50 ± 1 kcal/mol, reaction energy 22 ± 1 kcal/mol